Computed reactions and their energies (electronic energies, gas phase; products apart; closed-shell steps only)

# CC(=O)Nc1cc(C(C)(C)C)[nH]n1

| product | reaction energy (kJ/mol) | kind |
|---|---|---|
| C/C(O)=N\c1cc(C(C)(C)C)[nH]n1 | +50 ± 4 | [1,3] hydrogen shift |
| CC(=O)/N=c1\cc(C(C)(C)C)[nH][nH]1 | +95 ± 4 | [1,3] hydrogen shift |
| C.CC(C)(C)c1cc(N=C=O)n[nH]1 | +69 ± 4 | loss of methane |
| C=C(C)C.CC(=O)Nc1cc[nH]n1 | +108 ± 4 |  |

* * *

# C[C@]1(N)[C@H]2CCC[C@]1(C)O2

| product | reaction energy (kJ/mol) | kind |
|---|---|---|
| C/C(N)=C(\C)CCCC=O | -4 ± 3 |  |
| CC1=CCC[C@@H](O)[C@]1(C)N | -51 ± 3 |  |
| CC(=N)C1(C)CCCCO1 | -34 ± 3 |  |
| C=C1O[C@H](CCC)[C@]1(C)N | +59 ± 3 |  |

* * *

# c1cn[nH]c1

| product | reaction energy (kJ/mol) | kind |
|---|---|---|
| C1=CN=NC1 | +114 ± 1 | [1,5] hydrogen shift |
| N=CC1C=N1 | +193 ± 2 | [1,3] shift of a group |
| [c-]1cc[nH][nH+]1 | +210 ± 2 | [1,2] hydrogen shift |
| [C-]1=CC=N[NH2+]1 | +295 ± 1 | [1,2] hydrogen shift |
| N=C=CC=N | +107 ± 1 |  |

* * *

# C=C(OCN)C(=O)C1=NC1C

| product | reaction energy (kJ/mol) | kind |
|---|---|---|
| C=C1OCN[C@@]1(O)C1=N[C@@H]1C | -18 ± 3 |  |
| C=N.CC(=O)C(=O)C1=NC1C | +53 ± 3 |  |
| C=C(OCN)C([O-])=C=[N+]=CC | +21 ± 3 | ring opening |
| C=CC(=N)C(=O)C(=C)OCN | -85 ± 3 |  |

* * *

# C=CCC(Cl)OC(=N)CN

| product | reaction energy (kJ/mol) | kind |
|---|---|---|
| C=C/C=C/Cl.N=C(O)CN | +55 ± 3 |  |
| C=C1C[C@@H](Cl)O[C@@]1(N)CN | -43 ± 3 |  |
| C=CCC(=O)Cl.N[C]CN | +188 ± 3 |  |
| N=C1O[C@@H](Cl)CCC[C@@H]1N | -62 ± 3 |  |

* * *

# CCN(N)C(C=O)OC

| product | reaction energy (kJ/mol) | kind |
|---|---|---|
| CC/N=C(/C=O)OC.N | -69 ± 3 | loss of ammonia |
| CCN(N)/C(=C\O)OC | +34 ± 3 | [1,3] hydrogen shift |

* * *

# O=Cc1cc[nH]n1

| product | reaction energy (kJ/mol) | kind |
|---|---|---|
| O=Cc1ccn[nH]1 | -1 ± 2 | [1,5] hydrogen shift |
| O=CC1=CCN=N1 | +126 ± 2 | [1,5] hydrogen shift |
| O=CC1=N[NH2+][C-]=C1 | +315 ± 2 | [1,2] hydrogen shift |

* * *

# CN1C(=O)C1=S

| product | reaction energy (kJ/mol) | kind |
|---|---|---|
| C/N=C1\SC1=O | -23 ± 2 | [1,3] shift of a group |
| C/N=C(/[O-])C#[S+] | +119 ± 2 | ring opening |